Calculated relative energies of isomers, eV (gas phase, electronic energies; best shapes found)

CN1C[C@@H](S)C[Si@]1(C)F < CN1C[C@@](C)(S)[Si@@]1(C)F < CC(=S)CN(C)[SiH](C)F < C=C(S)CN(C)[SiH](C)F
0.00, 0.70 ± 0.03, 0.87 ± 0.03, 1.03 ± 0.03

C[C@H](N)C(=N)[C@@H](C)SC=O < C[C@@H]1N[C@@]1(NC=O)[C@@H](C)S < C[C@@H]1N2[C@@H](O)S[C@H](C)[C@@]12N < C[C@@H]1N[C@@]1(N)[C@@H](C)SC=O
0.00, 0.24 ± 0.03, 0.56 ± 0.03, 0.58 ± 0.03

CSc1cnc(C)n1C < CSc1c[n+](C)[c-]n1C < CSC1[C]N(C)[C]N1C < CSC1=[C-][NH+](C)[C]N1C
0.00, 1.46 ± 0.03, 3.57 ± 0.03, 4.61 ± 0.03

O=C(O)CCC(=O)O < O=C1CCC(O)(O)O1 < O=C(O)CC=C(O)O < OC1=CCC(O)(O)O1
0.00, 0.44 ± 0.01, 0.92 ± 0.01, 1.52 ± 0.01